Ring opening, calculated (electronic energies, gas phase; closed-shell steps only)

barrier, reaction energy in eV
- CC1=C(C2CCO2)OO1 → CC(=O)C(=O)C1CCO1: 0.50 ± 0.09, -3.73 ± 0.02
- CC1(CC#N)C[OH+]1 → C[C+](CO)CC#N: 0.73 ± 0.02, 0.21 ± 0.02
- CC1C=C(O)N1O → C/C=C/C(O)=N/O: 0.87 ± 0.02, -1.32 ± 0.02
- C=C1C(=N)C1(N)C(C)C → C=C=C([NH-])C(=[NH2+])C(C)C: 0.95 ± 0.03, 0.32 ± 0.03
- CC1C=C(C(C)(C)S)C1 → C=C(/C=C/C)C(C)(C)S: 1.57 ± 0.03, -0.27 ± 0.03
- C=CN1OC1(F)C#CN → C=CN([O-])C(F)=C=C=[NH2+]: 1.66 ± 0.03, -0.15 ± 0.03
- C=CC1CN1 → C=C[CH-][NH+]=C: 1.67 ± 0.02, 0.61 ± 0.02
- O=CC1CN1 → C=[NH+]/C=C/[O-]: 1.68 ± 0.02, 0.45 ± 0.02
- O=C(P)C(S)(Cl)N1NN1 → [NH-]/[NH+]=N\C(S)(Cl)C(=O)P: 1.68 ± 0.03, -0.99 ± 0.03
- N#Cc1ccc(C2CN2)cc1 → [CH2-]/[NH+]=C/c1ccc(C#N)cc1: 1.72 ± 0.03, 0.66 ± 0.04
- O[C@@H]1C=C[C@@]1(F)C=C=CP → O/C=C\C=C(\F)C=C=CP: 1.72 ± 0.03, -0.59 ± 0.03
- c1ccc(C2CN2)cc1 → C=[NH+][CH-]c1ccccc1: 1.74 ± 0.03, 0.73 ± 0.03
- ClC1CN1 → [CH2-]/[NH+]=C/Cl: 1.86 ± 0.01, 1.06 ± 0.01
- BrC1CN1 → C=[NH+][CH-]Br: 1.86 ± 0.01, 0.91 ± 0.01
- OC1CN1 → [CH2-]/[NH+]=C/O: 1.87 ± 0.01, 1.21 ± 0.01
- CS(=O)(=O)C1CN1 → C=[NH+]C=S(C)(=O)[O-]: 1.93 ± 0.02, 0.62 ± 0.02
- C=C1C=C(N)C1(C)N → C=C=C/C(N)=C(/C)N: 1.99 ± 0.02, 0.40 ± 0.03
- FCC1CN1 → C=[NH+][CH-]CF: 2.07 ± 0.02, 0.83 ± 0.02
- CC(C)(C)C1CN1 → C=[NH+][CH-]C(C)(C)C: 2.07 ± 0.02, 1.04 ± 0.02
- C1CC1C1CN1 → C=[NH+][CH-]C1CC1: 2.07 ± 0.02, 0.88 ± 0.02
- C=CCC1CN1 → C=CC[CH-][NH+]=C: 2.08 ± 0.02, 0.99 ± 0.02
- C1CN1 → C=[NH+][CH2-]: 2.10 ± 0.01, 0.91 ± 0.01
- FC(F)C1CN1 → C=[NH+][CH-]C(F)F: 2.10 ± 0.02, 0.88 ± 0.02
- CCC1CN1 → [CH2-]/[NH+]=C\CC: 2.24 ± 0.02, 0.89 ± 0.02
- C=C1CCC12CC(F)=NN2 → C=C(F)[N-]/[NH+]=C1\CCC1=C: 2.51 ± 0.03, 1.24 ± 0.03